Loss of ammonia, calculated (electronic energies, gas phase; products apart; closed-shell steps only; machine-learned potential, ±0.03 eV)

(barrier, reaction energy; eV)
- CCNC#CC(N)P → CCN=C=C=CP.N: 2.16, +0.50
- CC(C)C(N)C(=O)CN → CC(C)=CC(=O)CN.N: 3.43, +0.48
- CC(N)/C=C/C(=N)N → CC(N)/C=C/C#N.N: 2.84, +0.43
- CCCC(O)CN → CCCC(C)=O.N: 3.04, -0.04
- CO[C@H]1[C@H](C)[C@@H](N)[C@]1(C)N → CO[C@H]1C(C)=C[C@]1(C)N.N: 3.23, +0.91
- CCC[C@H](N)[C@@H](N)C(C)=S → CC/C=C/C(N)C(C)=S.N: 3.30, +0.69
- CN1CC(CN)C=C1Cl → C=C1C=C(Cl)N(C)C1.N: 3.05, +0.42
- CCC#CC(N)N → CCC#CC=N.N: 2.55, +0.48
- CCC(CN)/C(=C/Cl)SC → C=C(CC)/C(=C/Cl)SC.N: 2.91, +0.44
- CCC1=CC(N)(N)CCC1 → CCC1=CC(=N)CCC1.N: 2.44, +0.31